Calculated reactions, lowest barriers found (electronic energies, gas phase; reactants and products apart; closed-shell steps only)

From C#CN(CN)P(C)C=O

| product | barrier (kcal/mol) | reaction energy (kcal/mol) |
|---|---|---|
| C=C=NP(C)C=O.C=N | 36.5 ± 0.7 | 4.7 ± 0.6 |
| C=C=[N+](CN)P(C)#C[O-] | 41.5 ± 0.6 | 40.0 ± 2.1 |
| C=C=NCN.C=PC=O | 51.5 ± 0.7 | 20.0 ± 0.6 |
| C#C/N=C\N.C/P=C\O | 55.3 ± 0.6 | 17.6 ± 0.6 |

From CNN1CNCSC1

| product | barrier (kcal/mol) | reaction energy (kcal/mol) |
|---|---|---|
| C=NCN(CS)NC | 51.6 ± 0.6 | 16.5 ± 0.6 |
| C=NCSCNNC | 60.3 ± 0.6 | 16.4 ± 0.6 |

From NC(CO)/C(Br)=N/CBr

| product | barrier (kcal/mol) | reaction energy (kcal/mol) |
|---|---|---|
| C=O.N/C=C(\Br)NCBr | 40.1 ± 0.6 | 27.7 ± 0.6 |
| C=O.N/C=C(/Br)NCBr | 41.4 ± 0.6 | 26.9 ± 0.6 |
| N/C(CO)=C(\Br)NCBr | 72.8 ± 0.7 | 3.5 ± 0.6 |
| CO.N=C/C(Br)=N/CBr | 110.5 ± 0.6 | 26.9 ± 0.6 |

From N=C1OC[C@@H]2[C@H](O)[C@@H]2C1=S

| product | barrier (kcal/mol) | reaction energy (kcal/mol) |
|---|---|---|
| N=C1OCC(C=O)CC1=S | 42.9 ± 2.1 | -13.1 ± 0.7 |

From C[C@@]1(P)[C@H]2OCC(=O)[C@]21C

| product | barrier (kcal/mol) | reaction energy (kcal/mol) |
|---|---|---|
| C=C1C(=O)CO[C@@H]1[C@@H](C)P | 61.1 ± 2.1 | -6.5 ± 0.7 |
| C=C(P)C1OCC(O)=C1C | 63.5 ± 0.7 | 1.0 ± 0.7 |
| CC(=P)C1(C)COCC1=O | 66.1 ± 0.7 | -6.3 ± 0.7 |
| C=C(P)C1(C)[CH-][OH+]CC1=O | 76.4 ± 0.7 | 74.8 ± 0.7 |
| C[C@H]1[C@H](OC=C=O)[C@@]1(C)P | 89.6 ± 0.7 | 33.5 ± 0.7 |

From C=C1NC(=C=O)S1.CCN1OC1=N

| product | barrier (kcal/mol) | reaction energy (kcal/mol) |
|---|---|---|
| C=C1[NH+]=C(C(=O)O/C([NH-])=N\CC)S1 | 6.0 ± 2.2 | -48.9 ± 2.2 |

From C[O+]1[BH2-]C1(C)C.O=CC(F)Cl

| product | barrier (kcal/mol) | reaction energy (kcal/mol) |
|---|---|---|
| C[O+]1[BH2-]CC1(C)Cl.O=CCF | 69.3 ± 0.8 | -7.3 ± 0.8 |

From C/C(C=S)=C/N.CCC1=CSS1

| product | barrier (kcal/mol) | reaction energy (kcal/mol) |
|---|---|---|
| CCC1[CH-][S+](S/C=C(/C)C=N)S1 | 39.4 ± 0.9 | 25.8 ± 0.8 |
| CC[C@@]1([C@](C)(C=N)C=S)CSS1 | 43.6 ± 0.8 | -1.1 ± 0.8 |

From C/C=C(/CCC)N=S

| product | barrier (kcal/mol) | reaction energy (kcal/mol) |
|---|---|---|
| C=C/C(CCC)=N\S | 17.9 ± 2.1 | -13.1 ± 2.1 |
| C=C/C(CCC)=[NH+]/[S-] | 30.9 ± 2.1 | -12.8 ± 2.1 |

From [NH2+]=C=C[N+](=O)[O-]

| product | barrier (kcal/mol) | reaction energy (kcal/mol) |
|---|---|---|
| N=C=C[N+](=O)O | 32.0 ± 0.4 | -20.8 ± 0.4 |
| NC#C[N+](=O)O | 42.8 ± 0.4 | 4.8 ± 0.4 |
| O=[n+]1cc[nH]o1 | 86.0 ± 0.4 | -7.8 ± 0.4 |

From C#CP.NC1=N[SiH2]1

| product | barrier (kcal/mol) | reaction energy (kcal/mol) |
|---|---|---|
| NC1(C=C=P)N[SiH2]1 | 19.5 ± 0.5 | -17.7 ± 0.5 |
| C=C(P)N1[SiH]=C1N | 34.9 ± 0.5 | -23.4 ± 0.5 |
| C=C(P)C(N)=[N+]=[SiH-] | 43.9 ± 0.5 | -44.5 ± 0.5 |

From CC(C)=C(N)C(C)[SiH2]/N=N\S

| product | barrier (kcal/mol) | reaction energy (kcal/mol) |
|---|---|---|
| CC(C)C(=N)C(C)[SiH2]/N=N\S | 77.9 ± 0.8 | -4.5 ± 0.8 |